Calculated reactions (electronic energies, gas phase; closed-shell steps only; machine-learned potential, ±3 kJ/mol)

reactant: C[C:1]1([NH2:2])C[SiH2]C/C(=[CH:3]\O)[N:4]1N
product: C[C:1](C[SiH2]C/C([CH2:3]O)=[N:4]/N)=[NH:2]
bonds: broken C1–N4, N2–H5; formed C3–H5
reaction energy: -24 kJ/mol
barrier: 150 kJ/mol


reactant: C1=C[C@@H]2C[C@:2]([PH2:1])(N1)[O:3]N2
product: C1=CC(N[OH:3])C[C:2](=[PH:1])N1
bonds: broken P1–H4, C2–O3; formed O3–H4
reaction energy: -5 kJ/mol
barrier: 185 kJ/mol

reactant: P[C@@]12C[C@@H](C=C[NH:1]1)[NH:2]O2
product: P[C@@]12C[C@@H](C=C[N-:1]1)[NH2+:2]O2
bonds: broken N1–H3; formed N2–H3
reaction energy: 166 kJ/mol
barrier: 218 kJ/mol

reactant: C1=C[NH:3][C@@:2]2([PH2:1])C[C@@H]1NO2
product: C(=C/[NH2:3])/C1C[C:2](=[PH:1])ON1
bonds: broken P1–H4, C2–N3; formed N3–H4
reaction energy: 29 kJ/mol
barrier: 219 kJ/mol

reactant: P[C@:1]12C[C@H](C=C[NH:2]1)N[O:3]2
product: P[C:1]1=[N:2]C=CC(N[OH:3])C1
bonds: broken C1–O3, N2–H4; formed O3–H4
reaction energy: 24 kJ/mol
barrier: 226 kJ/mol